Ring closure (ring of 6), calculated (gas phase, no zero-point energy; ±0.7 kcal/mol)

barrier, reaction energy in kcal/mol
- C=C/C(N=O)=C(C)\N=C\C → CC1=NC(C)CC=C1N=O: 21, -18
- C=C(Br)/N=C\C(C)=C=N → CC1=CN=C(Br)CC1=N: 23, -36
- C#C/C(C)=C(/C)C(C)=O → CC1=C=COC(C)=C1C: 29, +18
- C#C/N=C(/N=C/N)C(=C)S → N/C=N/C1=C(S)CC=C=N1: 32, +2